[R]C=CC=CC=O: computed barriers against R (gas phase, no zero-point energy; lowest routes found)

R = 4-methoxyphenyl: COc1ccc(/C=C/C=C\C=O)cc1 → COc1ccc([C@H]2C=C[C@@H]3O[C@@H]32)cc1

barrier, reaction energy (kJ/mol)
R = allyl, 214 ± 2, 41 ± 2
R = fluoromethyl, 214 ± 3, 40 ± 2
R = methyl, 216 ± 1, 44 ± 1
R = isopropyl, 217 ± 2, 46 ± 2
R = aminomethyl, 218 ± 2, 41 ± 2
R = silyl, 221 ± 2, 42 ± 2
R = hydroxy, 222 ± 1, 60 ± 1
R = 4-methoxyphenyl, 225 ± 2, 56 ± 2